Computed reactant, transition state and product (electronic energies, gas phase; ±1.4 kcal/mol)

C/N=C1\OC1(C)C(=O)F → CN1C(=O)C1(C)C(=O)F ([1,3] shift of a group)

15
reactant, positions in Å
C -0.349 -2.119 -1.773
N -0.030 -1.649 -0.427
C -0.101 -0.426 -0.228
O -0.384 0.750 -0.837
C 0.029 0.746 0.600
C 1.355 1.372 0.904
C -1.128 1.065 1.498
O -2.263 1.190 1.212
F -0.697 1.191 2.768
H -0.651 -1.317 -2.448
H -1.150 -2.849 -1.701
H 0.526 -2.621 -2.179
H 2.070 1.093 0.135
H 1.714 1.024 1.869
H 1.266 2.456 0.938

15
transition state, 29.4 kcal/mol above the reactant
C 0.216 -2.370 -1.243
N -0.118 -0.972 -1.033
C -0.048 -0.494 0.168
O -0.017 -1.040 1.309
C -0.009 0.930 0.387
C -1.169 1.816 0.169
C 1.237 1.445 1.008
O 2.314 0.955 0.992
F 1.027 2.651 1.571
H 0.828 -2.782 -0.440
H -0.702 -2.953 -1.318
H 0.737 -2.453 -2.194
H -1.671 1.991 1.125
H -0.848 2.791 -0.196
H -1.868 1.355 -0.522

15
product, -8.7 kcal/mol relative to the reactant
C 0.705 -1.486 -1.216
N -0.290 -0.816 -0.392
C -0.672 -0.907 0.872
O -1.034 -1.613 1.762
C -0.263 0.467 0.382
C -1.216 1.550 -0.042
C 1.081 0.863 0.888
O 2.044 0.179 0.988
F 1.110 2.155 1.258
H 1.689 -1.439 -0.755
H 0.396 -2.522 -1.326
H 0.726 -1.014 -2.194
H -1.420 2.222 0.788
H -0.799 2.137 -0.860
H -2.149 1.101 -0.370

Changing bonds at start, saddle and product (Å; atoms numbered as listed): O4–C5 1.50, 2.17, 2.61; N2–C5 2.61, 2.37, 1.50